Lowest calculated barriers found (gas phase, electronic energies; products apart; closed-shell steps only)

{
  "reactant": "O=CC(CO)CF",
  "reactions_kcal_mol": [
    {
      "product": "C=O.O/C=C\\CF",
      "barrier": 40.2,
      "reaction_energy": 27.2,
      "error": 0.5,
      "type": "loss of formaldehyde"
    },
    {
      "product": "C=O.O/C=C/CF",
      "barrier": 40.8,
      "reaction_energy": 27.6,
      "error": 0.5,
      "type": "loss of formaldehyde"
    },
    {
      "product": "O[C@H]1OC[C@H]1CF",
      "barrier": 53.0,
      "reaction_energy": 10.5,
      "error": 0.5
    },
    {
      "product": "O/C=C(\\CO)CF",
      "barrier": 54.0,
      "reaction_energy": 4.4,
      "error": 0.5
    },
    {
      "product": "C=C(C=O)CF.O",
      "barrier": 58.1,
      "reaction_energy": 8.9,
      "error": 0.5,
      "type": "loss of water"
    },
    {
      "product": "C=C(C=O)CO.F",
      "barrier": 60.2,
      "reaction_energy": 8.2,
      "error": 0.5,
      "type": "loss of hydrogen fluoride"
    },
    {
      "product": "O/C=C(/CO)CF",
      "barrier": 72.0,
      "reaction_energy": 6.5,
      "error": 0.5,
      "type": "[1,3] hydrogen shift"
    },
    {
      "product": "O[C@H]1C(CF)[C@@H]1O",
      "barrier": 77.2,
      "reaction_energy": 19.2,
      "error": 0.5
    },
    {
      "product": "O=CC(C=O)CF.[H][H]",
      "barrier": 95.1,
      "reaction_energy": 29.0,
      "error": 0.5,
      "type": "loss of hydrogen"
    },
    {
      "product": "C=O.O=CCCF",
      "barrier": 96.6,
      "reaction_energy": 20.1,
      "error": 0.6,
      "type": "loss of formaldehyde"
    }
  ]
}
{
  "reactant": "CC#CCC([SiH3])CO",
  "reactions_kcal_mol": [
    {
      "product": "C=CCC#CC.O[SiH3]",
      "barrier": 38.3,
      "reaction_energy": -9.5,
      "error": 0.6
    },
    {
      "product": "C=C=CC.O/C=C\\[SiH3]",
      "barrier": 59.4,
      "reaction_energy": 18.7,
      "error": 0.6
    },
    {
      "product": "C/C=C1\\CC([SiH3])CO1",
      "barrier": 61.6,
      "reaction_energy": -23.8,
      "error": 0.6
    },
    {
      "product": "C=C=CC.OCC=[SiH2]",
      "barrier": 66.8,
      "reaction_energy": 44.3,
      "error": 0.6
    },
    {
      "product": "C=C([SiH3])CC#CC.O",
      "barrier": 67.0,
      "reaction_energy": 10.5,
      "error": 0.6,
      "type": "loss of water"
    },
    {
      "product": "CC1=CCC([SiH3])CO1",
      "barrier": 78.3,
      "reaction_energy": -29.0,
      "error": 0.6
    },
    {
      "product": "C=O.CC#CCC[SiH3]",
      "barrier": 90.3,
      "reaction_energy": 18.6,
      "error": 0.6,
      "type": "loss of formaldehyde"
    }
  ]
}
{
  "reactant": "CC(CO)[Si](C)(C)C",
  "reactions_kcal_mol": [
    {
      "product": "C=CC.C[Si](C)(C)O",
      "barrier": 50.2,
      "reaction_energy": -14.7,
      "error": 0.6,
      "type": "loss of propene"
    },
    {
      "product": "C=C(C)[Si](C)(C)C.O",
      "barrier": 68.6,
      "reaction_energy": 9.2,
      "error": 0.6,
      "type": "loss of water"
    },
    {
      "product": "C=O.CC[Si](C)(C)C",
      "barrier": 85.2,
      "reaction_energy": 18.3,
      "error": 0.6,
      "type": "loss of formaldehyde"
    },
    {
      "product": "CC(C)(O)[Si](C)(C)C",
      "barrier": 90.9,
      "reaction_energy": -0.9,
      "error": 0.6
    },
    {
      "product": "C=[Si](C)C.CCCO",
      "barrier": 94.0,
      "reaction_energy": 51.2,
      "error": 0.6
    }
  ]
}
{
  "reactant": "OCCCOC(F)(F)F",
  "reactions_kcal_mol": [
    {
      "product": "O=C(F)F.OCCCF",
      "barrier": 66.3,
      "reaction_energy": 12.0,
      "error": 0.6
    },
    {
      "product": "C=CCO.OC(F)(F)F",
      "barrier": 66.6,
      "reaction_energy": 16.4,
      "error": 0.6
    },
    {
      "product": "C=CCOC(F)(F)F.O",
      "barrier": 69.5,
      "reaction_energy": 13.7,
      "error": 0.6,
      "type": "loss of water"
    },
    {
      "product": "C=COC(F)(F)F.CO",
      "barrier": 91.8,
      "reaction_energy": 27.8,
      "error": 2.1,
      "type": "loss of methanol"
    },
    {
      "product": "O=CCCOC(F)(F)F.[H][H]",
      "barrier": 92.7,
      "reaction_energy": 25.6,
      "error": 0.7,
      "type": "loss of hydrogen"
    },
    {
      "product": "C=O.CCOC(F)(F)F",
      "barrier": 95.3,
      "reaction_energy": 18.0,
      "error": 0.7,
      "type": "loss of formaldehyde"
    }
  ]
}
{
  "reactant": "CC#CC(CO)CCO",
  "reactions_kcal_mol": [
    {
      "product": "C=O.CC=C=CCCO",
      "barrier": 48.8,
      "reaction_energy": 21.9,
      "error": 0.4,
      "type": "loss of formaldehyde"
    },
    {
      "product": "C=CO.CC=C=CCO",
      "barrier": 58.9,
      "reaction_energy": 24.1,
      "error": 0.4
    },
    {
      "product": "C/C=C1/OCCC1CO",
      "barrier": 62.8,
      "reaction_energy": -23.4,
      "error": 0.4
    },
    {
      "product": "C=CC(C#CC)CO.O",
      "barrier": 72.6,
      "reaction_energy": 12.6,
      "error": 0.4,
      "type": "loss of water"
    },
    {
      "product": "CC(=C=CCCO)CO",
      "barrier": 75.1,
      "reaction_energy": 2.6,
      "error": 0.4,
      "type": "[1,3] shift of a group"
    },
    {
      "product": "CC1=CC(CO)CCO1",
      "barrier": 80.8,
      "reaction_energy": -28.9,
      "error": 0.4
    },
    {
      "product": "CC1=CC(CCO)CO1",
      "barrier": 81.3,
      "reaction_energy": -23.1,
      "error": 0.4
    },
    {
      "product": "C/C=C1/OCC1CCO",
      "barrier": 81.6,
      "reaction_energy": -4.0,
      "error": 0.5
    },
    {
      "product": "C=O.CC#CC(C)CO",
      "barrier": 95.1,
      "reaction_energy": 18.5,
      "error": 0.4,
      "type": "loss of formaldehyde"
    },
    {
      "product": "C=O.CC#CCCCO",
      "barrier": 95.2,
      "reaction_energy": 20.4,
      "error": 0.4,
      "type": "loss of formaldehyde"
    }
  ]
}
{
  "reactant": "C=C(C)C(CO)CCOC",
  "reactions_kcal_mol": [
    {
      "product": "C=O.COCCC=C(C)C",
      "barrier": 43.5,
      "reaction_energy": 19.2,
      "error": 0.4,
      "type": "loss of formaldehyde"
    },
    {
      "product": "COCCC1COC1(C)C",
      "barrier": 68.2,
      "reaction_energy": 5.0,
      "error": 0.4
    },
    {
      "product": "COCC[C@H]1COC[C@H]1C",
      "barrier": 80.5,
      "reaction_energy": -5.9,
      "error": 0.4
    },
    {
      "product": "C=C(C)CCCOC.C=O",
      "barrier": 92.7,
      "reaction_energy": 19.9,
      "error": 0.4,
      "type": "loss of formaldehyde"
    }
  ]
}
{
  "reactant": "CP(C)C(CO)CCF",
  "reactions_kcal_mol": [
    {
      "product": "C=CC(CO)P(C)C.F",
      "barrier": 59.8,
      "reaction_energy": 12.3,
      "error": 0.6,
      "type": "loss of hydrogen fluoride"
    },
    {
      "product": "C=C(CCF)P(C)C.O",
      "barrier": 68.3,
      "reaction_energy": 10.0,
      "error": 0.6,
      "type": "loss of water"
    },
    {
      "product": "CP1CCCC1CO.F",
      "barrier": 83.2,
      "reaction_energy": -6.3,
      "error": 0.6,
      "type": "loss of hydrogen fluoride"
    },
    {
      "product": "C=O.CP(C)CCCF",
      "barrier": 91.7,
      "reaction_energy": 18.0,
      "error": 0.6,
      "type": "loss of formaldehyde"
    }
  ]
}
{
  "reactant": "N#CCC(Br)CO",
  "reactions_kcal_mol": [
    {
      "product": "N#CCC(O)CBr",
      "barrier": 59.1,
      "reaction_energy": -1.4,
      "error": 0.5
    },
    {
      "product": "Br.N#CC/C=C/O",
      "barrier": 60.9,
      "reaction_energy": 18.8,
      "error": 0.5,
      "type": "loss of hydrogen bromide"
    },
    {
      "product": "Br.N#C/C=C/CO",
      "barrier": 62.0,
      "reaction_energy": 21.4,
      "error": 0.5,
      "type": "loss of hydrogen bromide"
    },
    {
      "product": "N=C1CC(Br)CO1",
      "barrier": 65.0,
      "reaction_energy": -2.2,
      "error": 0.5
    },
    {
      "product": "C=C(Br)CC#N.O",
      "barrier": 72.2,
      "reaction_energy": 14.5,
      "error": 0.5,
      "type": "loss of water"
    },
    {
      "product": "C=C=N.O/C=C/Br",
      "barrier": 77.8,
      "reaction_energy": 51.5,
      "error": 0.5
    },
    {
      "product": "N#CC(CO)CBr",
      "barrier": 81.4,
      "reaction_energy": 2.2,
      "error": 0.5
    },
    {
      "product": "C=O.N#CCCBr",
      "barrier": 99.1,
      "reaction_energy": 21.9,
      "error": 0.5,
      "type": "loss of formaldehyde"
    }
  ]
}